Easiest reactions found, calculated (gas phase, no zero-point energy; products apart; closed-shell steps only)

**B/C(=C/C(C)(C)C)CS**

| product | reaction energy (kcal/mol) | barrier (kcal/mol) |
|---|---|---|
| CC(C)(C)CC12[BH2-][S+]1C2 | -14.8 ± 0.6 | 40.9 ± 0.7 |

**CCCCC(C)=C=N**

| product | reaction energy (kcal/mol) | barrier (kcal/mol) |
|---|---|---|
| CC[C@@H]1C[C@]1(C)C=N | -2.7 ± 0.6 | 61.0 ± 2.1 |
| C=CCC.CC#CN | 35.7 ± 0.6 | 63.0 ± 0.6 |
| CCCCC1(C)C=N1 | 15.6 ± 0.6 | 65.7 ± 0.6 |
| CCCCC(C)C#N | -26.6 ± 0.6 | 65.9 ± 0.6 |
| CC1([C]N)CCCC1 | 14.9 ± 0.6 | 67.1 ± 0.6 |
| C=C(C)C#N.CCC | -4.6 ± 0.6 | 83.0 ± 2.1 |

**CCOC1(C=S)CO1**

| product | reaction energy (kcal/mol) | barrier (kcal/mol) |
|---|---|---|
| C=[O+]/C(=C/[S-])OCC | 30.7 ± 2.1 | 34.0 ± 0.6 |
| CCOC1=CSOC1 | -6.6 ± 0.6 | 45.7 ± 2.1 |
| CCO[C@@]12CS[C@@H]1O2 | 0.8 ± 0.6 | 48.6 ± 0.6 |
| CC=O.S/C=C1\CO1 | 18.2 ± 0.6 | 49.6 ± 0.6 |
| CCOC(=C=S)CO | -2.1 ± 0.6 | 60.5 ± 2.1 |